Lowest calculated barriers found (gas phase, no zero-point energy; reactants and products apart; from a machine-learned potential, ±0.6 kcal/mol)

From C/C=N/CCC(O)F
- C[C@@H]1NCC[C@@H](F)O1: ΔE = -6 kcal/mol, Ea = 43 kcal/mol
- C/C=N/CCC=O.F: ΔE = 12 kcal/mol, Ea = 45 kcal/mol  (loss of hydrogen fluoride)
- C/C=N/C/C=C/O.F: ΔE = 22 kcal/mol, Ea = 61 kcal/mol  (loss of hydrogen fluoride)
- C=CNCCC(O)F: ΔE = 6 kcal/mol, Ea = 70 kcal/mol  ([1,3] hydrogen shift)
- C/C=N/C/C=C\F.O: ΔE = 25 kcal/mol, Ea = 82 kcal/mol  (loss of water)
- C/C=N/CCC(=O)F.[H][H]: ΔE = 16 kcal/mol, Ea = 89 kcal/mol  (loss of hydrogen)
- C/C=N/CC.O=CF: ΔE = 10 kcal/mol, Ea = 91 kcal/mol


From CC#CC1CP1.NC1=C2CC12S
- CC(=C=C1CP1)[C@@]1(N)[C@@H]2C[C@@]21S: ΔE = -37 kcal/mol, Ea = 32 kcal/mol  (addition)